Calculated relative energies of isomers, kcal/mol (electronic energies, gas phase; best shapes found; ±0.7 kcal/mol)

NS[SiH](F)OC(O)(C=O)C=O  0.0
NS[SiH2]OC(O)(C=O)C(=O)F  41.0
NS[SiH2]O[C@@]1(C(=O)F)O[C@H]1O  55.0

---

C=CNC(C)/C(C=C)=C/C  0.0
C[C@@H]1N[C@@H]2CCC=C1[C@H]2C  4.4
C[C@@H]1N2[C@@H]3CCC[C@]12[C@H]3C  18.9